Calculated reaction energies (electronic energies, gas phase; products apart; machine-learned potential, ±0.6 kcal/mol)

Start: C/N=C(\CC1CO1)OC
1. CN(C)C(=O)CC1CO1; reaction energy -18 kcal/mol  ([1,3] shift of a group)
2. C/N=C(\C=C\CO)OC; reaction energy -12 kcal/mol
3. C/N=C(\CCC=O)OC; reaction energy -23 kcal/mol
4. C/N=C(\CC(C)=O)OC; reaction energy -29 kcal/mol
5. C1CO1.C=NC(=C)OC; reaction energy 34 kcal/mol

* * *

Start: CO/C(C)=N/CSC
1. C=NC(=C)OC.CS; reaction energy 33 kcal/mol  (loss of methanethiol)
2. C=NC(C)OC.C=S; reaction energy 40 kcal/mol
3. CSCN(C)C(C)=O; reaction energy -18 kcal/mol  ([1,3] shift of a group)
4. COC1(C)CSCN1; reaction energy -2 kcal/mol
5. C=C=NCSC.CO; reaction energy 39 kcal/mol  (loss of methanol)

* * *

Start: C=N/C(=C\N(C)N)CF
1. CN(N)C1CN=C1CF; reaction energy 7 kcal/mol  (ring closure (ring of 4))
2. C=N/C=C(/CF)N=C.N; reaction energy -7 kcal/mol  (loss of ammonia)
3. C=NC([C]N(C)N)CF; reaction energy 31 kcal/mol  ([1,2] hydrogen shift)

* * *

Start: CC(=S)OC#CC#CN
1. C=C=S.NC#CC=C=O; reaction energy 0 kcal/mol
2. CC(=S)OC#CC=C=N; reaction energy -8 kcal/mol
3. CC(=S)OC=C=C=C=N; reaction energy -11 kcal/mol  ([1,5] hydrogen shift)